Computed reactions, easiest found (gas phase, electronic energies; reactants and products apart; ±0.5 kcal/mol)

Start: C=CCBr.CBC
* CB(C)CCCBr, energy change -34.4 kcal/mol   barrier 1.5 kcal/mol  (addition)
* CB(C)C(C)CBr, energy change -34.2 kcal/mol   barrier 2.4 kcal/mol  (addition)
* CBC(CC)CBr, energy change -21.9 kcal/mol   barrier 19.6 kcal/mol
* CBCC(C)CBr, energy change -25.8 kcal/mol   barrier 21.4 kcal/mol
* CB(C)/C=C\CBr.[H][H], energy change 0.5 kcal/mol   barrier 26.9 kcal/mol
* C=CC(Br)B(C)C.[H][H], energy change -0.8 kcal/mol   barrier 32.6 kcal/mol

Start: CBC.O=C(O)CBr
* CB(C)OC(=O)CBr.[H][H], energy change -24.2 kcal/mol   barrier 19.9 kcal/mol
* CBO.CC(=O)CBr, energy change -25.6 kcal/mol   barrier 36.6 kcal/mol
* CBCC(O)(O)CBr, energy change -3.2 kcal/mol   barrier 63.5 kcal/mol  (addition)